Isomers, calculated energies in kJ/mol (electronic energies, gas phase; best shapes found; ±3 kJ/mol)

isomer,energy
CNCC(=S)C(F)P(C)O,0
CN/C=C(/S)C(F)P(C)O,8
CNC/C(S)=C(\F)P(C)O,31
CNC[C@@]1(S)OP(C)[C@H]1F,63

isomer,energy
C=C(C(=C)[C@@H](C)Cl)[C@@H](C)N,0
C[C@@H](N)C1=C([C@@H](C)Cl)CC1,15
C=C([C@@H](C)Cl)[C@@]1(C)C[C@H]1N,33
C/C(=C1/C[C@@]1(C)N)[C@@H](C)Cl,54

isomer,energy
CB(O)OBP(C)C,0
CP(C)BCB(O)O,93
CBP(C)CB(O)O,105

isomer,energy
CSC/C(C=O)=N/O,0
O=N[C@@H]1CSC[C@@H]1O,32
CSC/C(=C/O)N=O,59
CSCC(C=O)N=O,82